Loss of hydrogen: 6 computed examples (electronic energies, gas phase; closed-shell steps only; ±0.5 kcal/mol)

(barrier; kcal/mol)
- CCN1CNOC1SC → CC[N+]1=C(SC)O[N-]C1.[H][H]: 75.3
- NC#CCCBr → N=C=C=CCBr.[H][H]: 89.0
- C[BH-](C)/[NH+]=C/C[SiH3] → CB(C)/N=C/C[SiH3].[H][H]: 45.9
- C/C([SiH3])=C(\F)C(C)S → CC1=C(F)C(C)S[SiH2]1.[H][H]: 45.5
- NC1=CCOCN1 → NC1=NCOC=C1.[H][H]: 67.7
- C/C=C(/N)CCl → C=CC(=N)CCl.[H][H]: 90.6